C=C/C=C/C1CO1 with 4 partners: lowest calculated barriers found (electronic energies, gas phase; relative to separate molecules; closed-shell steps only)

- formic acid → O[C@@H]1CC=C[C@H]([C@@H]2CO2)O1 (barrier 34.8 ± 0.4 kcal/mol, reaction energy -9.0 ± 0.4 kcal/mol)
- hydrogen fluoride → C[C@@H](F)/C=C/[C@@H]1CO1 (barrier 46.6 ± 0.6 kcal/mol, reaction energy -11.7 ± 0.6 kcal/mol)
- methanol → C/C=C\[C@@H](CO)[C@H]1CO1 (barrier 46.8 ± 2.0 kcal/mol, reaction energy -23.1 ± 0.4 kcal/mol)
- aniline → Nc1ccccc1C/C=C/CC1CO1 (barrier 72.5 ± 1.0 kcal/mol, reaction energy -22.3 ± 1.0 kcal/mol)